Calculated reaction energies (gas phase, no zero-point energy; products apart; machine-learned potential, ±0.6 kcal/mol)

**NCCOC(=[NH2+])C([O-])=[SiH2]**

| product | reaction energy (kcal/mol) | kind |
|---|---|---|
| N=C(OCCN)C(O)=[SiH2] | -8.2 | [1,4] hydrogen shift |

* * *

**C=C[C@H](F)C[C@H](C)Br**

| product | reaction energy (kcal/mol) | kind |
|---|---|---|
| Br.C=CCC(F)C=C | 24.3 | loss of hydrogen bromide |
| C=C/C=C/C(C)Br.F | 10.2 | loss of hydrogen fluoride |
| C/C=C\F.C=C(C)Br | 25.6 |  |
| C=C[C@H](F)[C@H](C)CBr | 2.0 |  |
| C=C=CCC(C)Br.F | 24.9 | loss of hydrogen fluoride |
| C[C@H]1C[C@H](Br)C[C@H]1F | -16.7 |  |